Loss of methanethiol, calculated (electronic energies, gas phase; products apart; closed-shell steps only; from a machine-learned potential, ±0.6 kcal/mol)

reaction energy in kcal/mol
CSC[SiH](C)C → C=[Si](C)C.CS: 42
CS[C@H]1C[C@H]1[SiH3] → CS.[SiH3]C1C=C1: 53
CCCC(Br)(OC)SC → CC/C=C(/Br)OC.CS: 26
CC(CS)OC(C)(C)C → C=COC(C)(C)C.CS: 24
CC/C(P)=C(\C)SC → C=C=C(P)CC.CS: 36
CS/C(C)=C(/C)C=C=O → C=C=C(C)C=C=O.CS: 38
C[C@](N)(CS)[C@@H](N)O → CC(=N)C(N)O.CS: 17
CSC(C)/C=C\N → C/C=C/C=N.CS: 19
CSC(O)Cl → CS.O=CCl: 9